Computed reactions and their energies (gas phase, no zero-point energy; relative to separate molecules; products apart, ions in contact; ±2 kJ/mol)

{"reactant": "CCS/C=C/Cl.OCCP", "reactions_kj_mol": [{"product": "CCSC(CCl)OCCP", "reaction_energy": -61, "type": "addition"}]}

---

{"reactant": "CN(O)C(=S)C=O", "reactions_kj_mol": [{"product": "CN(O)[C]S.[C-]#[O+]", "reaction_energy": 145, "type": "loss of carbon monoxide"}, {"product": "CS/C(C=O)=N/O", "reaction_energy": 15, "type": "[1,3] shift of a group"}, {"product": "C/N=C(\\C=O)SO", "reaction_energy": -41, "type": "[1,3] shift of a group"}, {"product": "CN=C=S.O=CO", "reaction_energy": -158, "type": "loss of formic acid"}, {"product": "C=NC(=S)C=O.O", "reaction_energy": -34, "type": "loss of water"}]}

---

{"reactant": "C/C(O)=C/N.CC(O)Cl", "reactions_kj_mol": [{"product": "CC(=O)C[NH3+].CC=O.[Cl-]", "reaction_energy": -70, "type": "loss of chloride"}]}